Calculated reactions, lowest barriers found (electronic energies, gas phase; relative to separate molecules; products apart, ions in contact; closed-shell steps only)

Reactant: C=CC(=O)Cc1ccc(F)cc1
Product: O=C1CC2=C[C@@H]3C[C@H]1[C@H]2C=C3F
Barrier: 226 ± 4 kJ/mol
Reaction energy: 117 ± 4 kJ/mol

Reactant: C=CC(=O)Cc1ccc(F)cc1
Product: O=C1CC2=C[C@@H]3C(F)=C[C@H]2C[C@H]13
Barrier: 313 ± 4 kJ/mol
Reaction energy: 242 ± 4 kJ/mol

Reactant: C=CC(=O)Cc1ccc(F)cc1
Product: C=C=C=O.Cc1ccc(F)cc1
Barrier: 354 ± 9 kJ/mol
Reaction energy: 185 ± 4 kJ/mol

Reactant: C=CC(=O)Cc1ccc(F)cc1
Product: FC1=CC=C2CC3=CC[C@@H]1[C@@H]2O3
Barrier: 366 ± 4 kJ/mol
Reaction energy: 227 ± 4 kJ/mol

Reactant: C/C(O)=C(\O)F.CC(N)C=S
Product: C[C@@H](N)CS[C@](C)(O)C(=O)F
Barrier: 18 ± 3 kJ/mol
Reaction energy: -192 ± 3 kJ/mol

Reactant: C/C(O)=C(\O)F.CC(N)C=S
Product: CC(=O)[C@@](O)(F)[C@@H](S)[C@@H](C)N
Barrier: 43 ± 3 kJ/mol
Reaction energy: -178 ± 3 kJ/mol

Reactant: C/C(O)=C(\O)F.CC(N)C=S
Product: C=C(O)[C@@](O)(F)[C@@H](S)[C@@H](C)N
Barrier: 57 ± 3 kJ/mol
Reaction energy: -128 ± 3 kJ/mol

Reactant: C=CC(=O)CC1CO1.CBC
Product: CB(C)CCC(=O)CC1CO1
Barrier: 17 ± 3 kJ/mol
Reaction energy: -151 ± 3 kJ/mol

Reactant: C=CC(=O)CC1CO1.CBC
Product: CBC[C@@H](C)C(=O)C[C@@H]1CO1
Barrier: 99 ± 3 kJ/mol
Reaction energy: -98 ± 3 kJ/mol

Reactant: C=CC(=O)CC1CO1.CBC
Product: CB(C)C/C=C(/O)CC1CO1
Barrier: 292 ± 3 kJ/mol
Reaction energy: -101 ± 3 kJ/mol

Reactant: C#N.CC(=O)/C=C/OC(C)=O
Product: CC(=O)OC(C#N)/C=C(/C)O
Barrier: 129 ± 3 kJ/mol
Reaction energy: -78 ± 3 kJ/mol

Reactant: C#N.CC(=O)/C=C/OC(C)=O
Product: CC(=O)O/C=C/C(=O)CC=N
Barrier: 381 ± 4 kJ/mol
Reaction energy: -30 ± 3 kJ/mol

Reactant: C=CCCC(O)(S)C#N
Product: C=CCCC(=S)C#N.O
Barrier: 174 ± 3 kJ/mol
Reaction energy: 41 ± 3 kJ/mol

Reactant: C=CCCC(O)(S)C#N
Product: C=CCCC(=O)C#N.S
Barrier: 207 ± 3 kJ/mol
Reaction energy: 42 ± 3 kJ/mol

Reactant: C=CCCC(O)(S)C#N
Product: C[C@@H]1CC[C@@](S)(C#N)O1
Barrier: 220 ± 3 kJ/mol
Reaction energy: -56 ± 3 kJ/mol

Reactant: C=CCCC(O)(S)C#N
Product: C#N.C=CCCC(O)=S
Barrier: 270 ± 3 kJ/mol
Reaction energy: 30 ± 3 kJ/mol

Reactant: C=CCCC(O)(S)C#N
Product: C#N.C=CCCC(=O)S
Barrier: 281 ± 3 kJ/mol
Reaction energy: 20 ± 3 kJ/mol

Reactant: C=CCCC(O)(S)C#N
Product: C=CC=C.N=C=C(O)S
Barrier: 287 ± 3 kJ/mol
Reaction energy: 208 ± 3 kJ/mol

Reactant: C=CCCC(O)(S)C#N
Product: C=CCC.N#CC(O)=S
Barrier: 354 ± 3 kJ/mol
Reaction energy: 54 ± 3 kJ/mol

Reactant: CS(=O)(=O)CC(O)(C#N)C(F)F
Product: CS(=O)(O)=CC(O)(C#N)C(F)F
Barrier: 257 ± 4 kJ/mol
Reaction energy: 188 ± 4 kJ/mol

Reactant: CS(=O)(=O)CC(O)(C#N)C(F)F
Product: C=S(=O)(O)CC(O)(C#N)C(F)F
Barrier: 276 ± 4 kJ/mol
Reaction energy: 203 ± 4 kJ/mol

Reactant: CS(=O)(=O)CC(O)(C#N)C(F)F
Product: CS(=O)(=O)/C=C(\C#N)C(F)F.O
Barrier: 320 ± 4 kJ/mol
Reaction energy: 91 ± 4 kJ/mol

Reactant: CS(=O)(=O)CC(O)(C#N)C(F)F
Product: CS(=O)(=O)CC(=O)C(F)F.[C-]#[NH+]
Barrier: 332 ± 4 kJ/mol
Reaction energy: 143 ± 4 kJ/mol

Reactant: CS(=O)(=O)CC(O)(C#N)C(F)F
Product: CS(=O)(=O)CC(C#N)=C(F)F.O
Barrier: 348 ± 4 kJ/mol
Reaction energy: 77 ± 4 kJ/mol

Reactant: CS(=O)(=O)CC(O)(C#N)C(F)F
Product: C=S1(=O)CC(O)(C(F)F)C(=N)O1
Barrier: 365 ± 4 kJ/mol
Reaction energy: 179 ± 4 kJ/mol

Reactant: CSC(C)(N)/N=N/O
Product: C=[S+][C-](C)N.N#N.O
Barrier: 129 ± 9 kJ/mol
Reaction energy: -89 ± 2 kJ/mol

Reactant: CSC(C)(N)/N=N/O
Product: CSC(C)=[NH2+].N#N.[OH-]
Barrier: 138 ± 9 kJ/mol
Reaction energy: 98 ± 9 kJ/mol

Reactant: CSC(C)(N)/N=N/O
Product: C/C(N)=N\N=O.CS
Barrier: 192 ± 9 kJ/mol
Reaction energy: 61 ± 2 kJ/mol

Reactant: C=CC(=O)Cc1ccc(C#N)cc1.P
Product: N#Cc1ccc(CC(=O)CCP)cc1
Barrier: 182 ± 4 kJ/mol
Reaction energy: -102 ± 4 kJ/mol